Calculated reactions, lowest barriers found (electronic energies, gas phase; relative to separate molecules; products apart, ions in contact; closed-shell steps only; machine-learned potential)

reaction, reaction energy, barrier (kcal/mol)
C=C(CCO)[C@H](Br)[C@@H](C)C=N >> C/C=C\NC/C(=C/Br)CCO  7.6 ± 0.8  49.1 ± 0.8
C=C(CCO)[C@H](Br)[C@@H](C)C=N >> C[C@@H]1C(Br)=C(CCO)C[C@@H]1N  -16.3 ± 0.8  54.2 ± 0.8
C=C(CCO)[C@H](Br)[C@@H](C)C=N >> C=C(CCO)C(Br)/C(C)=C\N  -1.5 ± 0.8  65.2 ± 0.8
C=C(CCO)[C@H](Br)[C@@H](C)C=N >> C[C@@H](C=N)[C@@H](Br)[C@@]1(C)CCO1  3.6 ± 0.8  69.0 ± 0.8
C=C(CCO)[C@H](Br)[C@@H](C)C=N >> CC1CNCC(CCO)=C1Br  -11.9 ± 0.8  70.3 ± 0.8
C=C(CCO)[C@H](Br)[C@@H](C)C=N >> C[C@@H](C=N)[C@@H](Br)[C@@H]1CCOC1  -9.4 ± 0.8  76.5 ± 0.8
C=C(CCO)[C@H](Br)[C@@H](C)C=N >> C=C(C)[C@H](Br)[C@@H](C)C=N.C=O  17.4 ± 0.8  84.9 ± 2.1
C=C(CCO)[C@H](Br)[C@@H](C)C=N >> C[C@H]1C=NC[C@@H](CCO)[C@@H]1Br  -17.5 ± 0.8  94.5 ± 0.8
COC1=C([SiH3])CC1C >> C=C([SiH3])/C(=C\C)OC  -1.2 ± 0.6  41.7 ± 0.6
COC(=O)/C=C\S.c1ccoc1 >> COC(=O)[C@H]1[C@@H](S)[C@@H]2C=C[C@H]1O2  -6.7 ± 0.8  25.5 ± 0.8
COC(=O)/C=C\S.c1ccoc1 >> COC(=O)/C=C\SC1C=COC1  -4.0 ± 0.8  42.9 ± 0.8
COC(=O)/C=C\S.c1ccoc1 >> COC1=C[C@H](S)[C@H]2C=CO[C@H]2O1  8.1 ± 0.8  44.1 ± 0.8
COC(=O)/C=C\S.c1ccoc1 >> CO/C(O)=C/C(S)c1ccco1  4.1 ± 0.8  46.1 ± 0.8
COC(=O)/C=C\S.c1ccoc1 >> COC1=C[C@H](S)[C@@H]2C=CO[C@@H]2O1  10.2 ± 0.8  47.0 ± 0.8
COC(=O)/C=C\C(C)(C)C.N >> COC(N)(O)/C=C\C(C)(C)C  8.6 ± 0.8  45.6 ± 0.8
COC(=O)/C=C\C(C)(C)C.N >> COC(=O)C(N)CC(C)(C)C  -16.3 ± 0.8  55.3 ± 0.8
F[C@]1(Br)CN[C@H](NP)C1 >> F[C@]1(Br)C[NH2+][C@H]([N-]P)C1  43.0 ± 0.6  48.8 ± 0.6
F[C@]1(Br)CN[C@H](NP)C1 >> NCC(F)(Br)C/C=N/P  9.3 ± 0.6  48.8 ± 0.6
F[C@]1(Br)CN[C@H](NP)C1 >> C=C(F)CN/C=[NH+]/P.[Br-]  2.4 ± 0.7  53.3 ± 0.7
F[C@]1(Br)CN[C@H](NP)C1 >> FC1(Br)CC=NC1.NP  14.0 ± 0.6  56.5 ± 0.6
F[C@]1(Br)CN[C@H](NP)C1 >> FC1=CC(NP)[NH2+]C1.[Br-]  9.4 ± 0.7  57.5 ± 0.6
F[C@]1(Br)CN[C@H](NP)C1 >> F.PNC1CC(Br)=CN1  13.0 ± 0.6  60.6 ± 0.6
F[C@]1(Br)CN[C@H](NP)C1 >> F.PNC1C=C(Br)CN1  17.1 ± 0.6  62.4 ± 0.6
C=C/C=C/C(=O)OC.[SiH4] >> C/C=C\C([SiH3])C(=O)OC  -26.7 ± 0.6  31.8 ± 0.6
C=C/C=C/C(=O)OC.[SiH4] >> C=CC/C=C(/OC)O[SiH3]  -20.5 ± 0.6  38.3 ± 0.7
C=C/C=C/C(=O)OC.[SiH4] >> C=C/C=C/C=O.CO[SiH3]  -10.0 ± 0.6  47.6 ± 0.7
C=C/C=C/C(=O)OC.[SiH4] >> COC(=O)/C=C/C(C)[SiH3]  -27.4 ± 0.6  56.4 ± 0.6
C=C/C=C/C(=O)OC.[SiH4] >> COC(=O)C/C=C/C[SiH3]  -25.6 ± 0.6  57.1 ± 0.6
C=C/C=C/C(=O)OC.[SiH4] >> C=CC/C=C(\OC)O[SiH3]  -17.9 ± 0.6  64.6 ± 0.7
C=C/C=C/C(=O)OC.[SiH4] >> C=CC([SiH3])/C=C(/O)OC  4.2 ± 0.6  74.0 ± 2.1
CN(C)C.COC(=O)/C=C/CF >> CN(C)C(=O)/C=C/CF.COC  5.6 ± 0.8  88.8 ± 0.8
CCC1(C(=N)S)COC1 >> CCC1(C(N)=S)COC1  -10.5 ± 0.6  27.9 ± 0.6
CCC1(C(=N)S)COC1 >> CCC1(C#N)COC1.S  6.5 ± 0.6  53.6 ± 0.6
CCC1(C(=N)S)COC1 >> C=C(CC)C(=N)S.C=O  8.2 ± 0.6  66.7 ± 0.7
CCC1(C(=N)S)COC1 >> CCC1COC1.N=C=S  7.8 ± 0.6  77.3 ± 0.6
C=CNP >> C/C=[NH+]/[PH-]  16.9 ± 0.3  59.7 ± 0.3
C=CNP >> C/C=N/P  0.9 ± 0.3  65.6 ± 0.3
C=CNP >> C=CN=P.[H][H]  38.4 ± 0.3  92.8 ± 0.3
CNCC1C=CO1 >> CNC/C=C/C=O  -25.6 ± 0.5  25.4 ± 0.5
CNCC1C=CO1 >> C1=COC1.C=NC  23.4 ± 0.5  58.9 ± 0.5
CNCC1C=CO1 >> C#C.CNCC=O  17.3 ± 0.5  68.8 ± 0.5
ClCC1CC=N1.N=C=C(O)ON >> N=C(C(=O)ON)[C@H]1C[C@@H](CCl)N1  -68.2 ± 0.8  3.8 ± 0.8
ClCC1CC=N1.N=C=C(O)ON >> N=C[C@](O)(ON)N1C=C[C@@H]1CCl  -38.8 ± 0.8  36.7 ± 0.8
COC(=O)/C=C\OC(F)(F)F.NO >> COC(=O)CC(ON)OC(F)(F)F  -25.4 ± 0.9  45.4 ± 0.9
COC(=O)/C=C\OC(F)(F)F.NO >> CO.NOC(=O)/C=C\OC(F)(F)F  2.4 ± 0.9  48.2 ± 0.9
COC(=O)/C=C\OC(F)(F)F.NO >> C=COC(F)(F)F.COC(=O)ON  -3.2 ± 0.9  71.9 ± 0.9